Loss of hydrogen cyanide: 10 computed examples (gas phase, electronic energies; products apart; closed-shell steps only)

(barrier, reaction energy; kJ/mol)
- CN(C=N)C(=S)Cl → C#N.C/N=C(/S)Cl: 154 ± 2, 79 ± 2
- C=C=C(Br)N=C=C(C)SN=C → C#N.C=C=C(Br)/N=C/C(C)=S: 157 ± 3, -73 ± 3
- C=N[Si@H](C)[C@H](C)Cl → C#N.C[SiH2]C(C)Cl: 306 ± 2, 98 ± 2
- C=NN(C=S)C1CN1 → C#N.S/C=N\C1CN1: 197 ± 2, -24 ± 2
- C=NC[N+](C)=[SiH-] → C#N.C=[N+](C)[SiH2-]: 161 ± 2, 114 ± 2
- C=NS/C(C)=C1/CC=NCO1 → C#N.CC(=S)C1CC=NCO1: 158 ± 3, -15 ± 3
- C#COC=N → C#N.C=C=O: 91 ± 1, -107 ± 2
- C=NN(C=S)C1CN1 → C#N.S/C=N/C1CN1: 181 ± 2, -26 ± 2
- C=C=C(Br)N=C=C(C)SN=C → C#N.C=C=C(Br)/N=C\C(C)=S: 152 ± 3, -31 ± 3
- CC1(C#N)C=C(Br)C1 → C#N.CC1=CC(Br)=C1: 373 ± 2, 263 ± 2